Calculated relative energies of isomers, kcal/mol (gas phase, no zero-point energy; best shapes found)

isomer,energy
C=CC(=O)C=C(C)C,0.0
C=CC1=CC(C)CO1,2.6 ± 0.3
C=CC(=O)/C=C\CC,4.1 ± 0.3
C/C=C1\OC[C@H]2C[C@@H]12,9.7 ± 0.3
C[C@H]1COC2=CC[C@@H]21,27.5 ± 0.3
C=C[C-]1CC(C)C=[O+]1,43.8 ± 2.0

---

isomer,energy
C=NP1CN(C(C)=S)NS1,0.0
C=NP1CN(C(=C)S)NS1,16.1 ± 0.7
C=NP1C[NH+](C(=C)[S-])NS1,36.0 ± 0.7

---

isomer,energy
C=C(C)O[C@H](C)[C@@H](N)C(C)=O,0.0
C=C(C)OC(C)/C(N)=C(/C)O,9.8 ± 0.8
C=C1OC[C@@H](C)O[C@H](C)[C@H]1N,10.5 ± 0.8
C=C(C)O[C@H](C)[C@H]1N[C@@]1(C)O,19.0 ± 0.8

---

isomer,energy
C#CNC(N)OC,0.0
C#CC(N)NOC,32.9 ± 0.5
C#CC([NH3+])[N-]OC,90.3 ± 0.5

---

isomer,energy
C=C(C)C(=O)CN(C)CC,0.0
CCN(C)CC1=C(C)CO1,26.0 ± 0.7
CCN(C)CC1=[O+][CH-]C1C,72.7 ± 0.7
[CH2-]C1=C(C[NH+](C)CC)OC1,83.0 ± 0.8

---

isomer,energy
C/N=C\C(N)CO,0.0
CN[C@H]1N[C@@H]1CO,13.5 ± 0.5
C/N=C\C([NH3+])[CH-]O,73.8 ± 0.5